Loss of ethane, calculated (electronic energies, gas phase; products apart; closed-shell steps only; ±3 kJ/mol)

barrier, reaction energy in kJ/mol
- CCC/C(C)=C(/C)NC → C=C(C)/C(C)=N/C.CC: 279, 59
- C=C(O)CCC(C)(O)CC → C=C(O)CCC(C)=O.CC: 368, 27
- CCC(C)(N)C(=C=O)C(=O)Cl → CC.CC(=N)C(=C=O)C(=O)Cl: 424, 63
- CCC(=N)C(=C=C=O)OC → CC.COC(=C=C=O)C#N: 466, 61
- CC[C@]1(C)CN=C[C@@H](C)C1 → CC.CC1=CC(C)C=NC1: 479, 81